Computed reactions, easiest found (gas phase, no zero-point energy; reactants and products apart; closed-shell steps only)

product, reaction energy, barrier (kJ/mol)

# CC/C(=C(\C)Cl)C(C)C
C=C=C(CC)C(C)C.Cl	127 ± 3	272 ± 3

---

# O=C(O)C(O)/C=C/Cc1ccccc1
O=C1O[C@H](Cc2ccccc2)C[C@H]1O	-38 ± 2	286 ± 2
O=C(O)/C(O)=C\CCc1ccccc1	-22 ± 2	312 ± 2

---

# CB(C)O.ClC1CNC1
C.CB(O)[C@H]1NC[C@@H]1Cl	-4 ± 3	234 ± 3

---

# C=C[Si@H]([C@@H](C)S)[C@@](C)(Cl)Br
C=C[Si@@H](Cl)[C@@](C)(Br)[C@@H](C)S	-147 ± 3	198 ± 3
Br.C=C[Si@@H](C(=C)Cl)[C@@H](C)S	76 ± 3	204 ± 3
C=C[Si@@H](C(=C)Br)[C@@H](C)S.Cl	64 ± 3	213 ± 3
C/C=[SiH]/C(C)(Cl)Br.CC=S	215 ± 3	223 ± 3
C=C/[Si](=C(/C)Br)C(C)S.Cl	152 ± 3	294 ± 9
C=C[SiH](C=C)C(C)(Cl)Br.S	87 ± 3	298 ± 3

---

# CC(C)C(O)/C=C\c1ccc(C#N)cc1
CCC.N#Cc1ccc(/C=C\C=O)cc1	58 ± 4	376 ± 4

---

# CB1BCCC(Cl)O1
CB1OC1CCBCl	-44 ± 2	134 ± 2

---

# CC(C)C(=O)CN
CC(C)C1(O)CN1	87 ± 2	258 ± 2
CC(C)=C(O)CN	36 ± 2	305 ± 2
C=CC.NCC=O	129 ± 2	349 ± 2
C=N.CCC.[C-]#[O+]	121 ± 2	368 ± 2

---

# CC(C)(Cl)C(=N)CCN
C=C(N)C(C)(C)Cl.C=N	103 ± 3	187 ± 3
CC(C)(Cl)/C(N)=C/CN	1 ± 3	229 ± 3
C=C(C)C(=N)CCN.Cl	78 ± 3	229 ± 3
CC(C)Cl.N=C1CCN1	88 ± 3	390 ± 3
CC(C)Cl.N#CCCN	23 ± 3	409 ± 3
CC(C)(Cl)C#N.CCN	46 ± 3	430 ± 3

---

# N=C(N)CC(O)CN
N.N#CCC(O)CN	45 ± 2	269 ± 2
NCC(O)C=C(N)N	45 ± 2	281 ± 2
N=C(N)C/C=C\N.O	47 ± 2	318 ± 2
C=C(O)CC(=N)N.N	50 ± 2	325 ± 2
[NH-]/C([NH3+])=C\C(O)CN	226 ± 2	334 ± 2
CC(=N)N.NCC=O	75 ± 2	384 ± 2
CC(O)CN.N=C=N	100 ± 2	386 ± 2
CN.N=C(N)CC=O	88 ± 2	397 ± 2

---

# C/C=C/C#CCCS
C=C=C/C=C/C.C=S	120 ± 2	187 ± 2
CCC=C=C1CC1S	85 ± 2	330 ± 2

---

# C[Si](C)(C)C(O)/C=C\CN
C=C/C=C/O.C[Si](C)(C)N	-25 ± 3	228 ± 3
C=C/C=C(/O)[Si](C)(C)C.N	31 ± 3	239 ± 3
C=[Si](C)C.NCC/C=C/O	207 ± 3	269 ± 3
C[Si](C)(C)/C=C/C=C\N.O	1 ± 3	285 ± 3
C[Si](C)(C)[C@H]1O[C@@H]1CCN	42 ± 3	309 ± 3
C[Si](C)(C)C(O)/C=[C-]\C[NH3+]	311 ± 3	314 ± 3
C.C[Si](C)=C(O)/C=C\CN	179 ± 3	406 ± 3

---

# [BH3-]O/C(C)=[O+]\CCOC
BOC(C)OCCOC	-87 ± 3	75 ± 3
BOC(C)=O.CCOC	-117 ± 3	229 ± 3
C=COC.[BH3-][OH+]C(C)=O	103 ± 3	236 ± 3
CO.[BH3-]O/C(C)=[O+]\C=C	72 ± 3	298 ± 3